Ring opening, calculated (gas phase, no zero-point energy)

(barrier; kJ/mol)
C[S+]1CC1O | CSCC=[OH+] | 58 ± 2
CC(C)N1C=CN1 | CC(C)/N=C/C=N | 99 ± 2
CS/C(=C\Cl)C12CCN1N2 | CS/C(=C\Cl)[C-]1CCN=[NH+]1 | 109 ± 9
C=C=C1CC=C1N[SiH3] | C=C=C=C(C=C)N[SiH3] | 150 ± 2
C1=CP2CN2C1 | C=[N+]1CC=C[P-]1 | 174 ± 9
C=CC1(/C(C)=C(/C)F)CS1 | C=C[C-]([S+]=C)/C(C)=C(/C)F | 228 ± 3